Computed reactions, easiest found (gas phase, electronic energies; reactants and products apart; from a machine-learned potential)

{
 "reactant": "CC1=CC=C2CC12",
 "reactions_kcal_mol": [
  {
   "product": "C=C1C=CC(C)=C1",
   "reaction_energy": -43.4,
   "barrier": 2.0,
   "error": 0.3,
   "type": "ring opening"
  },
  {
   "product": "CC1=C2CC2C=C1",
   "reaction_energy": -0.1,
   "barrier": 36.9,
   "error": 0.3,
   "type": "[1,5] hydrogen shift"
  }
 ]
}


{
 "reactant": "NCC(O)(Br)C(F)=C=O",
 "reactions_kcal_mol": [
  {
   "product": "Br.NCC(=O)C(F)=C=O",
   "reaction_energy": 9.5,
   "barrier": 20.3,
   "error": 0.7,
   "type": "loss of hydrogen bromide"
  },
  {
   "product": "Br.N=C/C(O)=C(/F)C=O",
   "reaction_energy": 1.9,
   "barrier": 35.2,
   "error": 0.7,
   "type": "loss of hydrogen bromide"
  },
  {
   "product": "NCC(=O)Br.OC#CF",
   "reaction_energy": 48.2,
   "barrier": 63.1,
   "error": 0.7
  }
 ]
}


{
 "reactant": "CC1(N=O)NN=C1Cl",
 "reactions_kcal_mol": [
  {
   "product": "C/C(N=O)=C(\\Cl)N=N",
   "reaction_energy": -4.2,
   "barrier": 26.2,
   "error": 0.6,
   "type": "ring opening"
  },
  {
   "product": "C[C@@]12[N-]O[C@]1(Cl)N=[NH+]2",
   "reaction_energy": 26.1,
   "barrier": 32.2,
   "error": 0.7,
   "type": "ring closure (ring of 4)"
  },
  {
   "product": "CC1(N[O-])N=[N+]=C1Cl",
   "reaction_energy": 23.0,
   "barrier": 37.7,
   "error": 2.1,
   "type": "[1,3] hydrogen shift"
  },
  {
   "product": "CC1([N-]O)N=[N+]=C1Cl",
   "reaction_energy": 37.1,
   "barrier": 41.8,
   "error": 2.1,
   "type": "[1,4] hydrogen shift"
  }
 ]
}


{
 "reactant": "N=C1CCC1C=O",
 "reactions_kcal_mol": [
  {
   "product": "N#CCC/C=C/O",
   "reaction_energy": -13.8,
   "barrier": 30.7,
   "error": 0.5
  },
  {
   "product": "N=C=CC/C=C\\O",
   "reaction_energy": 13.3,
   "barrier": 51.4,
   "error": 0.5
  },
  {
   "product": "NC1=C(C=O)CC1",
   "reaction_energy": -4.9,
   "barrier": 72.1,
   "error": 0.5
  },
  {
   "product": "N#CCCCC=O",
   "reaction_energy": -22.8,
   "barrier": 75.3,
   "error": 0.6
  },
  {
   "product": "CCC(C#N)C=O",
   "reaction_energy": -19.2,
   "barrier": 84.8,
   "error": 0.5
  }
 ]
}


{
 "reactant": "FC12CN1[C]O2",
 "reactions_kcal_mol": [
  {
   "product": "[C-]#[N+]CC(=O)F",
   "reaction_energy": -87.0,
   "barrier": 9.6,
   "error": 0.5
  },
  {
   "product": "FC1=NC1.[C-]#[O+]",
   "reaction_energy": -51.0,
   "barrier": 29.1,
   "error": 0.4,
   "type": "retro-[2+2] cycloaddition"
  }
 ]
}


{
 "reactant": "C=C1CC(F)C1.FC1=CCC=C1",
 "reactions_kcal_mol": [
  {
   "product": "FC1=C[C@@H]2C[C@H]1C[C@]21C[C@H](F)C1",
   "reaction_energy": -29.9,
   "barrier": 20.1,
   "error": 0.8,
   "type": "[4+2] cycloaddition"
  },
  {
   "product": "FC1=C[C@@H]2C[C@H]1C[C@]21C[C@@H](F)C1",
   "reaction_energy": -30.2,
   "barrier": 20.2,
   "error": 0.8,
   "type": "[4+2] cycloaddition"
  },
  {
   "product": "FC1=C[C@@H]2C[C@H]1[C@]1(C2)C[C@H](F)C1",
   "reaction_energy": -29.8,
   "barrier": 20.3,
   "error": 0.8,
   "type": "[4+2] cycloaddition"
  },
  {
   "product": "FC1=C=CC[C@@H]1C[C@H]1C[C@@H](F)C1",
   "reaction_energy": 35.2,
   "barrier": 88.8,
   "error": 0.8,
   "type": "addition"
  }
 ]
}


{
 "reactant": "C=CC(=S)C(=O)OC",
 "reactions_kcal_mol": [
  {
   "product": "COC(=O)C1=CCS1",
   "reaction_energy": 0.0,
   "barrier": 29.1,
   "error": 0.6,
   "type": "ring closure (ring of 4)"
  }
 ]
}


{
 "reactant": "CN(C)[C@@H]1[C@@H]([C@@H](N)Cl)N1C",
 "reactions_kcal_mol": [
  {
   "product": "CN(C)[C@@H]1[C@@H](C=N)N1C.Cl",
   "reaction_energy": 19.2,
   "barrier": 22.6,
   "error": 0.7,
   "type": "loss of hydrogen chloride"
  },
  {
   "product": "CN(C)C1C([C-](N)Cl)[NH+]1C",
   "reaction_energy": 58.2,
   "barrier": 65.3,
   "error": 0.7,
   "type": "[1,3] hydrogen shift"
  },
  {
   "product": "CN1[C-]([C@@H](N)Cl)[C@H]1[NH+](C)C",
   "reaction_energy": 61.9,
   "barrier": 69.1,
   "error": 0.8,
   "type": "[1,3] hydrogen shift"
  }
 ]
}